Loss of hydrogen bromide, calculated barrier (gas phase, electronic energies; closed-shell steps only)

(barrier; kJ/mol)
FCC(F)Br | Br.F/C=C\F | 270 ± 2
FCC(F)Br | Br.F/C=C/F | 274 ± 2
C[C@H]1OC[C@](C)(Br)C(=N)SS1 | Br.CC1=COC(C)SSC1=N | 218 ± 9
CCN(CF)[C@H](N)[C@@H](C)Br | Br.C/C=C(\N)N(CC)CF | 230 ± 3
C#C[C@H](Br)[C@H](C)O | Br.C#CC(C)C=O | 243 ± 2
S=C(Cl)C1=CCCCC1Br | Br.S=C(Cl)C1=CCCC=C1 | 177 ± 3